Isomers by computed energy, kJ/mol (electronic energies, gas phase; best shapes found)

CC(=O)C(C)CP(S)CF < C=P(F)(CS)C(C)C(C)=O < C[C@@H]1P(CF)CS[C@]1(C)O < C[C@@H]1P(CF)CS[C@@]1(C)O < CC(=O)C(C)P(CF)CS < C/C(O)=C(\C)P(CF)CS < C=C(O)C(C)P(CF)CS < C=P(S)(CF)C(C)C(C)=O
0, 8 ± 3, 22 ± 3, 35 ± 3, 49 ± 3, 89 ± 3, 102 ± 3, 126 ± 3

CC1(OCO)CCCCC1 < CCC[C@@]1(C)OCO[C@@H]1C < CCC[C@@]1(C)OCO[C@H]1C < CCCC1(C)CCOCO1 < CCC[C@@]1(C)O[C@H](O)[C@@H]1C < C=CC(C)(CCC)OCO
0, 34 ± 2, 35 ± 2, 40 ± 2, 54 ± 2, 96 ± 2

C=N/C(C)=C\C=C=C(N)Cl < C=NC(C)(N)/C=C/C#CCl < C=N[C@@]1(N)C[C@H]1C=C=CCl < C[C@@]1(N)[C@@H]2C=C=C(Cl)CN21
0, 41 ± 3, 54 ± 3, 82 ± 3

N=C(CBr)C(O)OS < N/C(=C/Br)C(O)OS < N[C@@]1(CBr)O[C@@H]1OS
0, 29 ± 2, 61 ± 2

C=C(C)CC(C)(C)/N=N/C < C=NNC(C)(C)CC(=C)C < C=C(C)CN(C)N=C(C)C
0, 11 ± 3, 17 ± 3

C=C(C)[C@H]1C=C[C@H](OC)C=C1 < CO[C@H]1C=C[C@H](C2CC2)C=C1 < CO[C@@H]1[C@H]2C=C(C3CC3)C[C@H]21
0, 31 ± 2, 69 ± 2

CP(C)C1(CC#N)C=C([O-])C=CC1=O < CP(C)C1=CC([O-])=CC(CC#N)C1=O < CP(C)C1=CC(=O)C=CC1([O-])CC#N
0, 4 ± 4, 40 ± 4

C=CC1COC(C)=N1 < N=C1CCC=CCO1 < C=CC1COC(=C)N1 < C=C=NC(C=C)CO
0, 6 ± 2, 58 ± 2, 137 ± 2

F[C@@H]1C=C[C@H]2CCO[C@H]2C1 < F[C@@H]1C=C[C@H]2CCO[C@@H]1C2 < OCC[C@H]1C=C[C@H](F)C=C1
0, 4 ± 3, 50 ± 3

COC1=CCC(Cl)C=C1 < COC1C=CC(Cl)=CC1 < CO[C@H]1C=C[C@@H](Cl)C=C1
0, 26 ± 3, 28 ± 3